Calculated barriers (electronic energies, gas phase; relative to separate molecules; closed-shell steps only)

reaction, barrier (kJ/mol)
CCSN=C=S.S=C1CSCO1 -> CCS/N=C/SSC1=CSCO1 | 174 ± 4
C=CC(CC)(C[SiH3])CCl -> C/C=C(/C[SiH3])CCl.C=C | 246 ± 3
C=CC(CC)(C[SiH3])CCl -> CC[C@@]1(CCl)C[SiH2][C@@H]1C | 248 ± 9
C=CC(CC)(C[SiH3])CCl -> C/C=C(\CC)CCl.C=[SiH2] | 275 ± 3
C=CC(CC)(C[SiH3])CCl -> C=C.CC/C(=C\[SiH3])CCl | 328 ± 3
C=CC(CC)(C[SiH3])CCl -> CCC1(CCl)CC[SiH2]C1 | 398 ± 3